Lowest calculated barriers found (electronic energies, gas phase; relative to separate molecules; products apart, ions in contact; closed-shell steps only)

CC/C(N)=C\SC
  CCC(=N)CSC   energy change -3.2 ± 0.5 kcal/mol; Ea = 61.3 ± 0.5 kcal/mol
  C.C/C=C(\N)C=S   energy change 10.2 ± 0.5 kcal/mol; Ea = 64.1 ± 2.1 kcal/mol
  CC/C([NH3+])=[C-]\SC   energy change 59.3 ± 0.5 kcal/mol; Ea = 66.0 ± 0.5 kcal/mol
  C/C=C(\[NH3+])[CH-]SC   energy change 54.4 ± 0.5 kcal/mol; Ea = 80.0 ± 0.5 kcal/mol

COC1CCC=C1Cl
  C=O.ClC1=CCCC1   energy change 10.0 ± 0.6 kcal/mol; Ea = 49.1 ± 0.6 kcal/mol
  CO.ClC1=CCC=C1   energy change 12.9 ± 0.6 kcal/mol; Ea = 64.5 ± 0.6 kcal/mol

CN/C(N)=C(\C)OS
  CNC(N)(S)C(C)=O   energy change -30.5 ± 0.6 kcal/mol; Ea = 47.9 ± 2.1 kcal/mol
  C/N=C(\N)C(C)OS   energy change -12.3 ± 0.6 kcal/mol; Ea = 52.7 ± 0.6 kcal/mol

CC#COOC.CC(=S)C1CP1
  C=C=C(OOC)[C@](C)(S)[C@@H]1CP1   energy change -23.0 ± 0.8 kcal/mol; Ea = 23.1 ± 0.8 kcal/mol

CC(N)O[SiH3]
  CC=O.N[SiH3]   energy change 21.6 ± 0.3 kcal/mol; Ea = 37.1 ± 0.3 kcal/mol
  CC=N.O[SiH3]   energy change 14.6 ± 0.3 kcal/mol; Ea = 44.0 ± 0.3 kcal/mol
  C=CN.O[SiH3]   energy change 17.6 ± 0.3 kcal/mol; Ea = 47.8 ± 0.3 kcal/mol
  CC(N)=O.[SiH4]   energy change 24.7 ± 0.3 kcal/mol; Ea = 60.6 ± 0.4 kcal/mol
  C=CO[SiH3].N   energy change 20.8 ± 0.3 kcal/mol; Ea = 78.2 ± 0.3 kcal/mol
  CC(N)[SiH2]O   energy change -9.8 ± 0.3 kcal/mol; Ea = 90.0 ± 0.6 kcal/mol
  C.N=CO[SiH3]   energy change 9.8 ± 0.3 kcal/mol; Ea = 99.4 ± 0.3 kcal/mol

C=C1CON/C1=N/C
  C=NC1=C(C)CON1   energy change 1.4 ± 0.6 kcal/mol; Ea = 69.7 ± 0.6 kcal/mol

CCO[C@]1(O)C[C@H]1O
  CCO.O=C1CC1O   energy change 27.4 ± 0.3 kcal/mol; Ea = 49.5 ± 0.3 kcal/mol
  CCO[C]CC=O.O   energy change 39.6 ± 0.3 kcal/mol; Ea = 60.3 ± 0.3 kcal/mol
  CCOC1(O)C=C1.O   energy change 32.8 ± 0.3 kcal/mol; Ea = 76.9 ± 0.3 kcal/mol

CC1=CC(C)(F)C=C=C1
  C#C/C=C(C)\C=C(/C)F   energy change -12.4 ± 0.6 kcal/mol; Ea = 24.9 ± 0.6 kcal/mol
  CC1=CC#CC(C)(F)C1   energy change 9.2 ± 0.6 kcal/mol; Ea = 48.5 ± 0.6 kcal/mol
  CC1=C/C(=C(\C)F)C=C1   energy change -49.2 ± 0.6 kcal/mol; Ea = 71.3 ± 0.6 kcal/mol
  CC1=CC=C[C@]2(F)C[C@H]12   energy change -39.6 ± 0.6 kcal/mol; Ea = 99.6 ± 2.2 kcal/mol

CCC(C)C1=C(C)C1
  C/C=C1\CC1C.C=C   energy change 16.3 ± 0.3 kcal/mol; Ea = 55.3 ± 0.4 kcal/mol
  C/C=C1/CC1C.C=C   energy change 16.3 ± 0.3 kcal/mol; Ea = 55.5 ± 0.4 kcal/mol
  C.CC/C=C1C=C/1C   energy change 25.5 ± 0.3 kcal/mol; Ea = 81.8 ± 2.0 kcal/mol

CC(=S)C1=CN1
  CC1=C(C=N)S1   energy change -26.8 ± 0.5 kcal/mol; Ea = 15.4 ± 0.5 kcal/mol
  C/C(S)=C1C=N\1   energy change -15.2 ± 0.4 kcal/mol; Ea = 19.5 ± 0.4 kcal/mol
  C=C(S)C1=CN1   energy change 4.3 ± 0.4 kcal/mol; Ea = 60.4 ± 0.4 kcal/mol

CC(O)SCl.OC1C=C1CF
  CC(O)/[S+]=C/C(=C/O)CF.[Cl-]   energy change -37.1 ± 0.8 kcal/mol; Ea = 21.4 ± 0.8 kcal/mol
  C[C@H](O[C@@]1(CF)C[C@@H]1O)SCl   energy change -34.9 ± 0.8 kcal/mol; Ea = 46.6 ± 0.8 kcal/mol
  C[C@H](O[C@H]1[C@H](O)[C@@H]1CF)SCl   energy change -35.4 ± 0.8 kcal/mol; Ea = 49.6 ± 0.8 kcal/mol

COC(=O)OC(F)(Br)N=O
  COC(=O)N=O.O=C(F)Br   energy change 8.9 ± 2.1 kcal/mol; Ea = 37.9 ± 0.7 kcal/mol
  COC(=O)Br.O=NC(=O)F   energy change 8.8 ± 2.1 kcal/mol; Ea = 47.4 ± 0.7 kcal/mol
  COC(=O)F.O=NC(=O)Br   energy change 3.7 ± 0.7 kcal/mol; Ea = 56.5 ± 0.7 kcal/mol
  COC(=O)OO/N=C(\F)Br   energy change 47.6 ± 0.7 kcal/mol; Ea = 69.3 ± 0.7 kcal/mol